Computed reactions, easiest found (gas phase, electronic energies; reactants and products apart)

CSC=C1CC1.NCC1=C(O)C1

| product | barrier (kcal/mol) | reaction energy (kcal/mol) |
|---|---|---|
| CSCC1(C2(CN)CC2=O)CC1 | 24.9 ± 0.9 | -56.6 ± 0.8 |
| CS[C@H](C1CC1)[C@@]1(CN)C=C1O | 31.2 ± 0.9 | -34.4 ± 0.8 |

---

CC1=C(N)C(C(C)C)C(F)=C1

| product | barrier (kcal/mol) | reaction energy (kcal/mol) |
|---|---|---|
| CC1=CC(F)C(C(C)C)=C1N | 37.9 ± 0.8 | -1.4 ± 0.8 |
| C=CC.CC1C=C(F)C=C1N | 56.5 ± 0.8 | 24.3 ± 0.8 |
| CC1=C[C@]2(F)C[C@@H](C)[C@@H]2[C@H]1N | 67.7 ± 2.2 | 1.6 ± 0.8 |
| CC(=C=N)/C=C(/F)CC(C)C | 105.9 ± 0.8 | 21.5 ± 0.8 |

---

CCN(C)C(C)(O)/C=N/N

| product | barrier (kcal/mol) | reaction energy (kcal/mol) |
|---|---|---|
| CC(=O)/C=N/N.CCNC | 42.3 ± 0.7 | 8.4 ± 0.7 |
| C.CCN(C)C(=O)/C=N/N | 71.6 ± 0.7 | -4.8 ± 0.7 |